Calculated start, saddle point and product (electronic energies, gas phase; ±0.6 kcal/mol)

C=C(CCOCS)OC → C=C(CCO)OC.C=S

21
reactant, positions in Å
C 1.7 -2.2 -0.2
C 1.1 -1.0 -0.5
C 1.0 0.1 0.6
C -0.5 0.5 0.7
O -0.5 1.4 1.8
C -1.8 2.0 1.9
S -2.4 3.1 0.6
O 0.6 -0.6 -1.7
C 0.7 -1.6 -2.7
H 2.0 -2.4 0.8
H 1.8 -3.0 -0.9
H 1.5 0.9 0.3
H 1.3 -0.3 1.5
H -1.1 -0.4 1.0
H -0.9 0.9 -0.2
H -2.6 1.2 2.0
H -1.8 2.5 2.9
H -1.5 4.1 1.0
H 1.7 -1.8 -2.9
H 0.2 -1.1 -3.6
H 0.1 -2.5 -2.4

21
transition state, 41 kcal/mol above the reactant
C 1.7 -2.0 -0.2
C 1.1 -0.8 -0.5
C 0.9 0.3 0.4
C -0.5 0.4 0.8
O -0.7 1.5 1.7
C -2.2 1.8 2.0
S -2.4 3.3 1.0
O 0.6 -0.5 -1.7
C 0.8 -1.4 -2.8
H 2.1 -2.1 0.8
H 1.8 -2.8 -0.9
H 1.2 1.2 -0.0
H 1.5 0.1 1.3
H -0.9 -0.5 1.4
H -1.2 0.5 -0.0
H -2.8 0.9 1.7
H -2.2 2.0 3.1
H -0.8 2.5 1.1
H 1.8 -1.7 -3.0
H 0.3 -1.0 -3.7
H 0.2 -2.3 -2.5

21
product, 17 kcal/mol relative to the reactant
C 1.9 -2.1 -0.3
C 1.3 -0.9 -0.5
C 1.2 0.2 0.4
C -0.3 0.4 0.8
O -0.5 1.4 1.8
C -3.2 2.4 2.0
S -3.6 3.7 1.1
O 0.8 -0.6 -1.7
C 0.8 -1.6 -2.7
H 2.3 -2.2 0.7
H 2.0 -2.9 -1.0
H 1.5 1.1 -0.0
H 1.7 -0.0 1.3
H -0.7 -0.5 1.3
H -0.9 0.6 -0.1
H -3.4 1.4 1.6
H -2.8 2.5 3.0
H -0.3 2.3 1.3
H 1.9 -1.8 -3.0
H 0.3 -1.2 -3.6
H 0.3 -2.5 -2.4

Bond lengths, start to saddle to product (Å; atoms in order): O5–C6 1.39, 1.53, 2.96; S7–H18 1.34, 1.77, 3.70; O5–H18 2.94, 1.14, 0.96